Loss of methanol, calculated barrier and reaction energy (gas phase, no zero-point energy; products apart, ions in contact; closed-shell steps only; from a machine-learned potential)

barrier, reaction energy in kcal/mol
CO[C@]12CC(=O)S[C@H]1C2 | CO.O=C1C=C2CC2S1 | 69.1 ± 0.7 | 44.8 ± 0.6
CO[C@](C)(N)[C@@H](Cl)CO | CC(=N)C(Cl)CO.CO | 57.8 ± 0.6 | 16.7 ± 0.6
COC(=O)/C=C\Br | CO.O=C=C=CBr | 77.9 ± 0.5 | 51.7 ± 0.5
COC(C)=C=C(C#N)OC=N | C=C=C=C(C#N)OC=N.CO | 83.6 ± 0.8 | 32.4 ± 0.8
C/C=C(/C)C(N)(S)OC | C/C=C(/C)C(N)=S.CO | 34.9 ± 0.6 | -3.4 ± 0.6
CCC(S)(N=O)OC | CCC(=S)N=O.CO | 37.6 ± 0.6 | 18.1 ± 2.1
CCC(C)(OC)C(=N)N | C/C=C(\C)C(=N)N.CO | 60.0 ± 0.6 | 16.0 ± 0.6
CO[C@H](C)[C@H](Br)COCO | C=CC(Br)COCO.CO | 72.3 ± 0.7 | 21.9 ± 0.7
CC(O)([OH2+])CO | CC(O)=[OH+].CO | 71.0 ± 0.2 | -6.5 ± 0.2
CON1CC=NC1C | CC1N=CC=N1.CO | 51.5 ± 0.6 | -25.8 ± 0.6
COC(C)/C(=C\Cl)C(C)(C)S | C=C/C(=C\Cl)C(C)(C)S.CO | 70.3 ± 0.8 | 16.4 ± 0.8
CCC(F)N(C)C(C)(O)O | CCC(F)/N=C(\C)O.CO | 89.5 ± 0.7 | 17.2 ± 0.7